Lowest calculated barriers found (gas phase, electronic energies; products apart; closed-shell steps only; from a machine-learned potential)

product, reaction energy, barrier (kcal/mol)

CC(=O)Nc1cc(-c2ccc(C(F)(F)F)cc2)on1
CC(=O)/N=c1\cc(-c2ccc(C(F)(F)F)cc2)o[nH]1	22 ± 1	64 ± 1  ([1,3] hydrogen shift)
C.O=C=Nc1cc(-c2ccc(C(F)(F)F)cc2)on1	18 ± 1	87 ± 1  (loss of methane)

---

COC(/C=C(/C)O)=C(\C)O
CC(=O)C=C=C(C)O.CO	25 ± 1	40 ± 1  (loss of methanol)
C=O.CC(O)=C=CC(C)O	36 ± 1	70 ± 1  (loss of formaldehyde)
C=C=C/C(OC)=C(/C)O.O	35 ± 1	85 ± 1  (loss of water)
C=C=C(/C=C(/C)O)OC.O	31 ± 1	87 ± 1  (loss of water)

---

C=C(O)C#CC(=O)CC=S
C=CSC(=C=C=O)C(=C)O	-3 ± 1	25 ± 1  ([3,3] sigmatropic shift)
C=C(O)C=C=C=O.C=C=S	20 ± 1	54 ± 1
CC(=[OH+])C#CC(=O)/C=C/[S-]	26 ± 2	57 ± 1  ([1,6] hydrogen shift)
CC(=O)C#CC(=O)CC=S	-8 ± 1	61 ± 1  ([1,3] hydrogen shift)
C=C1O/C1=C/C(=O)CC=S	12 ± 1	75 ± 1
OC(=C=C1C=C1O)CC=S	44 ± 1	78 ± 1

---

CS[C@](C)(Br)[C@H](C)Cl
Br.C=C(SC)C(C)Cl	19 ± 1	33 ± 1  (loss of hydrogen bromide)
Br.CS/C(C)=C(\C)Cl	18 ± 1	36 ± 1  (loss of hydrogen bromide)
CS[C@H](C)[C@@](C)(Cl)Br	3 ± 1	49 ± 1
C=CC(C)(Br)SC.Cl	19 ± 1	62 ± 1  (loss of hydrogen chloride)
CSC(C)(C)C(Cl)Br	4 ± 1	72 ± 1